Loss of hydrogen chloride, calculated barrier and reaction energy (gas phase, electronic energies; products apart; closed-shell steps only; ±0.6 kcal/mol)

barrier, reaction energy in kcal/mol
[BH3-][O+]=S(=O)(Cl)CP(C)C>>Cl.[BH3-][O+]=S(=O)=CP(C)C  61.5  35.0
C[C@]1(Cl)[C@H](N)CN(N)[C@@H]1N>>CC1=C(N)CN(N)C1N.Cl  52.2  10.9
C=C(C)C(C)(Cl)CN>>C=C(C)C(=C)CN.Cl  46.8  18.1
C=C1CC(N)(Cl)C1>>C=C1C=C(N)C1.Cl  30.0  17.2
C=N/N=C(\C)C(C)(O)Cl>>C=N/N=C(\C)C(C)=O.Cl  34.3  9.2
C[C@@H](C=N)O[C@@](C)(S)Cl>>CC(=S)OC(C)C=N.Cl  31.9  1.9
OC1(Cl)ONCS1>>Cl.O=C1ONCS1  15.8  -8.4
C[C@]1(Cl)[C@H](N)CN(N)[C@@H]1N>>CC1=C(N)N(N)CC1N.Cl  48.2  9.8
CC(C)CC(=S)Cl>>CC(C)C=C=S.Cl  47.8  22.7
C=CC(OC)OC(C)(C)Cl>>C=CC(OC)OC(=C)C.Cl  31.2  20.4